Addition, calculated barrier and reaction energy (gas phase, no zero-point energy; relative to separate molecules; closed-shell steps only)

barrier, reaction energy in kJ/mol
- C=C(S)C1=NC1=O.COC#CNO → C=C(S)C1(C(=C=[NH+]O)OC)N=C1[O-]: 6 ± 4, -108 ± 4
- C=C(P)C1=CC1.CC1(P)CCO1 → C/C(P)=C1/C[C@H]1[C@H]1C[C@@](C)(P)O1: 207 ± 9, -176 ± 4
- C=C1ONC1C.F/C(Cl)=C1/CN1 → C[C@H]1NO[C@H]1CN1C/C1=C(/F)Cl: 321 ± 4, -71 ± 4
- C/N=C(\C)NS.COC(Cl)C#N → C=N[C@](C)(NS)C(=N)[C@H](Cl)OC: 183 ± 4, -12 ± 4
- C#CPCC12N=S1N2.O[C@]12C[C@H]1N2 → C(=C\PCC12N=S1N2)/OC12CC1N2: 226 ± 4, -115 ± 4
- C/C(=C/S)CS.CC1=CN(C=O)S1 → C/C(=C/S[C@H]1[C@H](C)SN1C=O)CS: 155 ± 4, -103 ± 4
- C#CSSSC.CC(P)CBr → CSSS[C]CC(C)(P)CBr: 227 ± 9, -15 ± 3